Calculated reactions and barriers (electronic energies, gas phase; products apart; machine-learned potential, ±0.4 kcal/mol)

reactant: C=CC(C[SiH3:2])=[O:1]
product: C=CC(C[SiH2-:2])=[OH+:1]
bonds: broken Si2-H3; formed O1-H3
barrier: 52.6 kcal/mol
reaction energy: 38.6 kcal/mol

reactant: O=C(C[SiH3:3])[CH:2]=[CH2:1]
product: O=C1C[SiH2:3][CH:2]1[CH3:1]
bonds: broken Si3-H4; formed C1-H4, C2-Si3
barrier: 58.7 kcal/mol
reaction energy: -4.2 kcal/mol

reactant: C=CC(=[O:1])[CH2:2][SiH3]
product: C=C/C([OH:1])=[CH:2]/[SiH3]
bonds: broken C2-H3; formed O1-H3
barrier: 60.2 kcal/mol
reaction energy: 6.8 kcal/mol

reactant: O=[C:2](C=[CH2:1])[CH2:3][SiH3:4]
product: O=[C:2]=C[CH3:1].[CH2:3]=[SiH2:4]
bonds: broken C2-C3, Si4-H5; formed C1-H5
barrier: 67.1 kcal/mol
reaction energy: 48.7 kcal/mol

reactant: C=[CH:1]C(C[SiH3])=[O:2]
product: C=[C:1]=C(C[SiH3])[OH:2]
bonds: broken C1-H3; formed O2-H3
barrier: 70.0 kcal/mol
reaction energy: 26.6 kcal/mol